Computed activation energies (gas phase, no zero-point energy; relative to separate molecules; ±0.8 kcal/mol)

# C=CC(Br)CO.N=C1CC2CN12

| product | barrier (kcal/mol) | kind |
|---|---|---|
| C=C[C@@H](Br)COC(=N)C[C@H]1CN1 | 53.8 |  |